Computed reactions and barriers (electronic energies, gas phase; reactants and products apart; closed-shell steps only)

C[C:2]1=[CH:3]C1CF.NCCCN[PH2:1] → C[C@@H:2]1[C@H](CF)[C@H:3]1[PH:1]NCCCN (addition): broken P1–H4; formed P1–C3, H4–C2; barrier 190 ± 4 kJ/mol, reaction energy -217 ± 4 kJ/mol

---

C=[C:1]1C=C2CS[B:2]1[O:3][CH:4]2O → C=[C:1]=C/C(CS[B:2]=[O:3])=[CH:4]/O (rearrangement): broken C1–B2, O3–C4; barrier 66 ± 3 kJ/mol, reaction energy -167 ± 3 kJ/mol

---

O=[CH:3][O:2]/C(F)=C(/Cl)C=[CH2:1] → O=[CH:3][CH2:1]/C=C(/Cl)C(F)=[O:2] ([1,5] shift of a group): broken O2–C3; formed C1–C3; barrier 134 ± 3 kJ/mol, reaction energy -64 ± 3 kJ/mol

---

C[C@@H]1CSN[C@H]([C:2]#[CH:1])/[C:3]1=C/[CH3:4] → C[C@@H]1CSN[C@@H]2[C:2](=[CH2:1])[C@:3]12C=[CH2:4] (rearrangement): broken C4–H5; formed C1–H5, C2–C3; barrier 250 ± 3 kJ/mol, reaction energy 8 ± 3 kJ/mol

C#C[C@@H:1]1/C(=C/C)[C@H](C)C[S:3][NH:2]1 → C#C[C:1](/C(=C/C)C(C)C[SH:3])=[NH:2] (rearrangement): broken C1–H4, N2–S3; formed S3–H4; barrier 290 ± 9 kJ/mol, reaction energy 3 ± 3 kJ/mol

---

C=C(C)[CH2:1][N:2](CCC)[NH:3]C → C=C(C)/[CH:1]=[N:2]/CCC.C[NH2:3] (loss of methylamine): broken C1–H4, N2–N3; formed N3–H4; barrier 271 ± 3 kJ/mol, reaction energy -52 ± 3 kJ/mol

C=C(C)C[N:1](CCC)[NH:2][CH3:3] → C=C(C)C[NH:1]CCC.[NH:2]=[CH2:3] (fragmentation): broken N1–N2, C3–H4; formed N1–H4; barrier 288 ± 3 kJ/mol, reaction energy -8 ± 3 kJ/mol

CCCN(C[C:2](C)=[CH2:1])[NH:3]C → CCCN1C[C:2](C)([CH3:1])[N:3]1C (rearrangement): broken N3–H4; formed C1–H4, C2–N3; barrier 353 ± 3 kJ/mol, reaction energy -5 ± 3 kJ/mol

---

CC(C)=CCC[N:1]([CH3:2])[NH2:3] → CC(C)=CCC[N:1]=[CH2:2].[NH3:3] (loss of ammonia): broken N1–N3, C2–H4; formed N3–H4; barrier 307 ± 3 kJ/mol, reaction energy -39 ± 3 kJ/mol

CN(CC[CH:2]=[C:1](C)C)[NH2:3] → CN1CC[CH:2]([CH:1](C)C)[NH:3]1 (rearrangement): broken N3–H4; formed C1–H4, C2–N3; barrier 369 ± 3 kJ/mol, reaction energy -52 ± 3 kJ/mol

---

C/[C:1](N)=C(\N)[CH2:2][CH2:3]N=[NH:4] → C[C:1](N)(C(N)=[CH2:2])[NH:4]N=[CH2:3] ([3,3] sigmatropic shift): broken C2–C3; formed C1–N4; barrier 127 ± 3 kJ/mol, reaction energy -11 ± 3 kJ/mol

C/C([NH2:1])=[C:2](\N)CC[N:3]=[NH:4] → CC(=[NH:1])[C:2]1(N)CC[NH:3][NH:4]1 (rearrangement): broken N1–H5; formed C2–N4, N3–H5; barrier 147 ± 3 kJ/mol, reaction energy -51 ± 3 kJ/mol

---

CO/C(=[N:1]\COCN)[N:2]1[CH2:3][O:4]1 → CO/C([NH:1]COCN)=[N:2]/[CH:3]=[O:4] (rearrangement): broken N2–O4, C3–H5; formed N1–H5; barrier 136 ± 9 kJ/mol, reaction energy -283 ± 3 kJ/mol

CO/C(=N\C[O:1][CH2:2][NH2:3])N1CO1 → CO/C(=N\C[OH:1])N1CO1.[CH2:2]=[NH:3] (fragmentation): broken O1–C2, N3–H4; formed O1–H4; barrier 259 ± 3 kJ/mol, reaction energy 77 ± 3 kJ/mol